Lowest calculated barriers found (gas phase, electronic energies; relative to separate molecules; from a machine-learned potential, ±0.04 eV)

product, barrier, reaction energy (eV)

Reactions of CC1=C2CC12C.N#CNC=C=N
C[C@@]1(C(=N)NC=C=N)C2=C[C@@]21C	1.00	-0.82  (addition)